Retro-[2+2] cycloaddition, calculated (electronic energies, gas phase; products apart, ions in contact; closed-shell steps only)

reaction energy in kJ/mol
FP1CC2(CCN=CP2)O1>>C=C1CCN=CP1.O=PF  +14 ± 3
C1CC2(C1)CON2>>C=O.N=C1CCC1  -122 ± 2
C1=NOC1>>C#N.C=O  -140 ± 1
N#C/C=C1/OCS1>>C=O.N#CC=C=S  +86 ± 2
N#C/C=C1/OCS1>>C=S.N#CC=C=O  +70 ± 2
C#CC1(C)NCN1[SiH3]>>C#CC(C)=N.C=N[SiH3]  +27 ± 2
N=C1OCC1O>>C=CO.N=C=O  -42 ± 2
C[C@H]1CO[C@@]1(C)F>>C=CC.CC(=O)F  -9 ± 2
C[C@H]1N=C[C@@]1(F)C(=O)F>>C#N.C/C=C(/F)C(=O)F  -10 ± 3
FP1CC2(CCN=CP2)O1>>C=PF.O=C1CCN=CP1  +142 ± 3
O=C([O-])C(F)CC1CCC1>>C=C.C=CCC(F)C(=O)[O-]  +76 ± 3
CC(C(=O)[O-])C1CCC1>>C=C.C=CC(C)C(=O)[O-]  +77 ± 2